Reactions found by calculation (gas phase, electronic energies; products apart; closed-shell steps only; from a machine-learned potential)

Cc1ccc([CH2:1][S:2][CH2:3]Cl)[cH:4]c1 → CC1=C[CH2:4]C(=[CH2:1])C=C1.Cl[CH:3]=[S:2] (fragmentation): broken C1–S2, C3–H5; formed C4–H5; Ea = 58.4 ± 0.8 kcal/mol; ΔE 53.2 ± 0.8 kcal/mol

Cc1c[cH:2]c(CS[CH2:1]Cl)c[cH:3]1 → CC1=C[C@H:2]2C(=C[CH2:3]1)CS[C@H:1]2Cl (rearrangement): broken C1–H4; formed C1–C2, C3–H4; Ea = 89.0 ± 2.1 kcal/mol; ΔE 14.8 ± 0.8 kcal/mol